Calculated reactions (gas phase, electronic energies; relative to the pair in contact; closed-shell steps only; ±0.8 kcal/mol)

# C=[N+]([O-])[O-].CSCS(=O)(=O)Cl
→ C=NO.CS(=O)C=S(=O)([O-])Cl: barrier 56 kcal/mol
→ C=[NH+][O-].CS(=O)C=S(=O)([O-])Cl: barrier 59 kcal/mol